Computed reactions, easiest found (gas phase, no zero-point energy; closed-shell steps only; from a machine-learned potential, ±0.5 kcal/mol)

reaction, reaction energy, barrier (kcal/mol)
CC1=NOCC1C>>CC1=C(C)[N-][OH+]C1,+59.9,72.3
CC1=NOCC1C>>C=C1NOCC1C,+17.9,76.3
CC1=NOCC1C>>CC(C)=C(C)N=O,+20.8,79.1
CC1=NOCC1C>>C=C(C)C(C)N=O,+27.9,84.9
CC1=NOCC1C>>C[C@@H]1[C@@H]2ON[C@]12C,+48.3,97.7
CC1=NOCC1C>>C[C@@H]1[C@H]2ON[C@@]12C,+49.0,98.3